Calculated barriers for different R in [R]C(O)C(C)=O (loss of acetaldehyde) (gas phase, electronic energies; products apart; closed-shell steps only; lowest routes found; ±0.5 kcal/mol)

R = difluoromethyl: CC(=O)C(O)C(F)F → CC=O.O=CC(F)F

| R | barrier (kcal/mol) | reaction energy (kcal/mol) |
|---|---|---|
| H | 102 | 26 |
| difluoromethyl | 108 | 28 |
| ethyl | 100 | 21 |
| trifluoromethoxy | 95 | 13 |
| 4-chlorophenyl | 98 | 19 |
| propynyl | 101 | 21 |
| aminomethyl | 105 | 22 |
| carboxymethyl | 104 | 24 |
| 4-(trifluoromethyl)phenyl | 99 | 19 |
| trifluoromethyl | 108 | 28 |
| 4-methylphenyl | 98 | 18 |
| acetyl | 105 | 26 |
| phenyl | 98 | 19 |
| dihydroxyboryl | 109 | 30 |
| formyl | 106 | 26 |
| benzyl | 97 | 22 |
| carbamoyl | 106 | 27 |
| chloro | 98 | 17 |
| isopropenyl | 97 | 18 |
| methyl | 98 | 21 |
| 4-fluorophenyl | 98 | 18 |
| propargyl | 103 | 23 |
| hydroxymethyl | 107 | 23 |
| vinyl | 98 | 18 |
| cyclopropyl | 99 | 19 |
| 4-pyridyl | 100 | 20 |
| methoxymethyl | 104 | 24 |
| cyano | 106 | 26 |
| dimethylphosphino | 104 | 25 |
| fluoromethyl | 104 | 24 |
| chloromethyl | 103 | 24 |